Easiest reactions found, calculated (gas phase, no zero-point energy)

reaction, barrier, reaction energy (kcal/mol)
CCC1=C(F)C2CN12 >> CCC1=N[C@@H]2C[C@]12F  25.1 ± 0.6  -5.6 ± 0.6
CCC1=C(F)C2CN12 >> CCC1=NCC=C1F  28.4 ± 2.1  -55.2 ± 0.6
CCC1=C(F)C2CN12 >> CCC12CN1C=C2F  37.1 ± 0.6  0.7 ± 0.6
CCC1=C(F)C2CN12 >> CCC1=NC=CC1F  73.1 ± 0.8  -48.2 ± 0.6